Computed barriers for different R in [R]CCCl with methanethiolate (substitution at carbon) (gas phase, electronic energies; relative to the pair in contact; products in contact; lowest routes found; ±0.6 kcal/mol)

R = formyl: C[S-].O=CCCCl → CSCCC=O.[Cl-]

barrier, reaction energy (kcal/mol)
R = methyl, 9, -29
R = allyl, 10, -30
R = aminomethyl, 7, -33
R = cyanomethyl, 11, -26
R = H, 9, -28
R = 4-nitrophenyl, 11, -30
R = formyl, 9, -28
R = oxiranyl, 8, -30
R = 4-fluorophenyl, 11, -28
R = 2-furyl, 10, -29
R = chloromethyl, 9, -34
R = isopropyl, 11, -28